Calculated reactions and barriers (gas phase, no zero-point energy; products apart; closed-shell steps only)

O=C(CS([CH3:1])=[O:2])Oc1ccccc1>>O=C(C[S+]([CH2-:1])[OH:2])Oc1ccccc1
broken C1–H3; formed O2–H3
ΔE = 29.1 ± 0.9 kcal/mol   Ea = 52.4 ± 0.9 kcal/mol

CS(=O)[CH2:3][C:2](=O)[O:1]c1ccccc1>>CS(=O)[CH:3]=[C:2]=O.c1ccc([OH:1])cc1
broken O1–C2, C3–H4; formed O1–H4
ΔE = 33.9 ± 0.9 kcal/mol   Ea = 73.0 ± 0.9 kcal/mol

CS(=O)CC([O:3][c:2]1cccc[cH:1]1)=[O:4]>>CS(=O)CC(=[O:3])[OH:4].c1cc[c:2]#[c:1]c1
broken C1–H5, C2–O3; formed O4–H5
ΔE = 73.1 ± 0.9 kcal/mol   Ea = 78.6 ± 0.9 kcal/mol

CS(=O)[CH2:3]C(=O)Oc1c[cH:2]cc[cH:1]1>>CS(=O)[CH:3]1C(=O)OC2=C[CH2:2]C=C[CH:1]21
broken C3–H4; formed C1–C3, C2–H4
ΔE = 15.3 ± 0.9 kcal/mol   Ea = 100.8 ± 0.9 kcal/mol

CC(=O)O[CH2:3][C:2](=O)[O:1]c1ccccc1>>CC(=O)O[CH:3]=[C:2]=O.c1ccc([OH:1])cc1
broken O1–C2, C3–H4; formed O1–H4
ΔE = 42.3 ± 0.6 kcal/mol   Ea = 76.8 ± 0.6 kcal/mol

CC(=O)OCC([O:3][c:2]1cccc[cH:1]1)=[O:4]>>CC(=O)OCC(=[O:3])[OH:4].c1cc[c:2]#[c:1]c1
broken C1–H5, C2–O3; formed O4–H5
ΔE = 75.0 ± 0.6 kcal/mol   Ea = 79.2 ± 0.6 kcal/mol

O=C(C[O:1][C:2](=O)[CH3:3])Oc1ccccc1>>O=C(C[OH:1])Oc1ccccc1.O=[C:2]=[CH2:3]
broken O1–C2, C3–H4; formed O1–H4
ΔE = 38.3 ± 0.6 kcal/mol   Ea = 79.3 ± 0.6 kcal/mol

c1csc(CC([O:3][c:2]2cccc[cH:1]2)=[O:4])c1>>c1cc[c:2]#[c:1]c1.c1csc(CC(=[O:3])[OH:4])c1
broken C1–H5, C2–O3; formed O4–H5
ΔE = 75.3 ± 1.1 kcal/mol   Ea = 76.1 ± 1.1 kcal/mol

O=C(C[c:3]1scc[cH:4]1)Oc1c[cH:1]cc[cH:2]1>>O=C1C[C@@:3]23SC=C[C@@H:4]2[C@@H:2]2C=C[C@H:1]3C=C2O1
formed C1–C3, C2–C4
ΔE = 57.7 ± 1.1 kcal/mol   Ea = 76.1 ± 1.1 kcal/mol

O=C(Oc1c[cH:2]cc[cH:1]1)[CH2:3]c1ccc(Cl)cc1>>O=C1OC2=C[CH2:2]C=C[C@H:1]2[C@@H:3]1c1ccc(Cl)cc1
broken C3–H4; formed C1–C3, C2–H4
ΔE = 15.7 ± 1.2 kcal/mol   Ea = 98.4 ± 1.2 kcal/mol

CC([NH:3]C[C:1](Oc1ccccc1)=[O:2])=[O:4]>>CC1=[N:3]C[C:1](Oc2ccccc2)([OH:2])[O:4]1
broken N3–H5; formed C1–O4, O2–H5
ΔE = 16.4 ± 1.0 kcal/mol   Ea = 47.2 ± 1.0 kcal/mol

c1ccc(O[C:1](CNC([CH3:3])=[O:4])=[O:2])cc1>>c1ccc(O[C:1]2([OH:2])CNC(=[CH2:3])[O:4]2)cc1
broken C3–H5; formed C1–O4, O2–H5
ΔE = 32.1 ± 1.0 kcal/mol   Ea = 62.9 ± 1.0 kcal/mol

O=C(C[NH:1][C:2](=O)[CH3:3])Oc1ccccc1>>O=C(C[N:1]=[C:2]=O)Oc1ccccc1.[CH4:3]
broken N1–H4, C2–C3; formed C3–H4
ΔE = 17.3 ± 1.0 kcal/mol   Ea = 89.0 ± 1.0 kcal/mol